Isomers by computed energy, kJ/mol (gas phase, no zero-point energy; best shapes found; machine-learned potential)

| isomer | energy |
|---|---|
| CC(=O)C(=O)C(=O)F | 0 |
| O=C=CCOC(=O)F | 0 |
| C=COC(=O)C(=O)F | 12 ± 2 |
| O=C(F)C1=COCO1 | 50 ± 2 |
| O=C(F)C(=O)C1CO1 | 99 ± 2 |
| O=C(F)/C(O)=C1/CO1 | 141 ± 2 |

---

| isomer | energy |
|---|---|
| CC1CCC(=C=O)C(=O)O1 | 0 |
| CC1(O)CC=C(C=O)C1=O | 29 ± 2 |
| CC(=O)CCC(=C=O)C=O | 46 ± 2 |
| C=C(C)OC(=O)C(=C)C=O | 89 ± 2 |
| CC1=CCC(=C=O)C(O)O1 | 99 ± 2 |
| C=C(O)CCC(=C=O)C=O | 101 ± 2 |
| C/C(O)=C\CC(=C=O)C=O | 105 ± 2 |
| CC12CCC(=CO1)C(=O)O2 | 232 ± 2 |

---

| isomer | energy |
|---|---|
| COC/C=C/C=N | 0 |
| COCC1C=CN1 | 84 ± 2 |
| COCC1=[NH+][CH-]C1 | 214 ± 2 |

---

| isomer | energy |
|---|---|
| C/C=C(\C)C=O | 0 |
| C=C(C=O)CC | 12 ± 1 |
| CCC(C)=C=O | 28 ± 1 |
| CC1(C=O)CC1 | 37 ± 1 |
| CC1=C(O)CC1 | 72 ± 1 |
| CCC1=C(O)C1 | 194 ± 1 |

---

| isomer | energy |
|---|---|
| C=N/C(C#N)=C(/O)CF | 0 |
| C/N=C(C#N)\C(O)=C/F | 59 ± 3 |
| C/N=C1/C(=N)O/C1=C/F | 115 ± 3 |

---

| isomer | energy |
|---|---|
| CC(C)=C1CC(C)CC1=O | 0 |
| CC1=C(CC(C)C)C(=O)C1 | 80 ± 2 |
| C=C(C)C(=C=O)CC(C)C | 92 ± 2 |
| C=C1CC1(C=O)CC(C)C | 174 ± 2 |
| CC(C)=C1C(=O)C1C(C)C | 199 ± 2 |

---

| isomer | energy |
|---|---|
| C=CC=C=NC(=N)Cl | 0 |
| C=CC#C/N=C(\N)Cl | 7 ± 2 |
| C=C=C=C=NC(N)Cl | 100 ± 2 |

---

| isomer | energy |
|---|---|
| O=CCC1CC(=O)OC1=O | 0 |
| O=C(O)/C=C1\CCOC1=O | 6 ± 2 |
| O=C(O)CC1C=COC1=O | 11 ± 2 |
| O=C/C=C1\CC(O)OC1=O | 78 ± 2 |
| O=CCC1C=C(O)OC1=O | 91 ± 2 |
| O=C=C(CC=O)CC(=O)O | 107 ± 2 |

---

| isomer | energy |
|---|---|
| O=C(O)C(=O)C(F)F | 0 |
| O=C(O)C(O)=C(F)F | 35 ± 2 |
| O=C1OC1(O)C(F)F | 106 ± 2 |

---

| isomer | energy |
|---|---|
| O=C=CC1CCCS1 | 0 |
| OC#CC1CCCS1 | 130 ± 2 |
| O=C=C=CCCCS | 133 ± 2 |
| OC=C=CCCC=S | 170 ± 2 |